Loss of water, calculated barrier and reaction energy (electronic energies, gas phase; products apart; closed-shell steps only; machine-learned potential)

(barrier, reaction energy; eV)
- C#C[C@@H](C)[C@](C)(N)O → C#CC(C)C(C)=N.O: 2.40 ± 0.02, 0.60 ± 0.02
- CNC(O)(N=N)C(C)=O → C/N=C(\N=N)C(C)=O.O: 2.74 ± 0.03, 0.70 ± 0.03
- CNC(O)(N=N)C(C)=O → C/N=C(/N=N)C(C)=O.O: 2.83 ± 0.03, 0.81 ± 0.03
- N#CC[C@@H](O)[C@@H](O)CF → N#C/C=C/C(O)CF.O: 2.84 ± 0.03, 0.60 ± 0.03
- C[C@@H](O)[C@@H](O)CCO → CCC(=O)CCO.O: 3.10 ± 0.01, -0.08 ± 0.01
- C[C@@H](O)[C@@H](O)[SiH3] → C=CC(O)[SiH3].O: 3.13 ± 0.02, 0.68 ± 0.02
- OC(O)C(O)C[SiH3] → O.O/C=C(\O)C[SiH3]: 3.17 ± 0.02, 0.80 ± 0.02
- O[C@@H](CF)[C@@H](O)C[SiH3] → O.O/C(=C/C[SiH3])CF: 3.26 ± 0.02, 0.58 ± 0.02
- C#CCC[C@@H](O)[C@H](O)CN → C#CC/C=C\C(O)CN.O: 3.26 ± 0.03, 0.89 ± 0.03
- OCC(O)CF → FCC1CO1.O: 3.31 ± 0.02, 1.20 ± 0.02
- C[C@@H](O)[C@@H](O)Oc1ccccc1 → C=CC(O)Oc1ccccc1.O: 3.32 ± 0.02, 0.84 ± 0.02
- C#CCCC(O)CO → C#CCCC(=C)O.O: 3.51 ± 0.01, 0.38 ± 0.01
- COC[C@@H](O)[C@H](O)CC(C)C → COC/C=C(/O)CC(C)C.O: 3.55 ± 0.02, 0.55 ± 0.02
- OB(O)[C@@H](O)[C@H](O)CC1CCC1 → O.OB(O)/C=C(/O)CC1CCC1: 3.62 ± 0.04, 0.17 ± 0.04
- C#CCCC(O)C(O)O → C#CCCC=C(O)O.O: 3.69 ± 0.02, 0.63 ± 0.02